Calculated reactions, lowest barriers found (gas phase, no zero-point energy; reactants and products apart; closed-shell steps only; ±0.03 eV)

Start: CC#CCN=C=N.NN
- C/C(=C/CN=C=N)NN: activation energy 3.33 eV, ΔE -1.55 eV  (addition)


Start: CC1(Cl)CCCC(=O)C1
- CC1=CC(=O)CCC1.Cl: activation energy 2.08 eV, ΔE 0.64 eV  (loss of hydrogen chloride)
- C=C1CCCC(=O)C1.Cl: activation energy 2.25 eV, ΔE 0.91 eV  (loss of hydrogen chloride)
- CC1=CCCC(=O)C1.Cl: activation energy 2.28 eV, ΔE 0.82 eV  (loss of hydrogen chloride)
- C=C(O)CCCC(=C)Cl: activation energy 2.93 eV, ΔE 1.50 eV
- CC(C)(Cl)CCC=C=O: activation energy 3.96 eV, ΔE 1.10 eV
- C[C@]1(Cl)C[C@H]2C[C@@]2(O)C1: activation energy 4.29 eV, ΔE 1.19 eV


Start: N=C=NCB(O)O.c1c[nH]cn1
- N#CN(CB(O)O)C1CNC=N1: activation energy 1.64 eV, ΔE -0.23 eV  (addition)
- OB(O)C/N=C1/N[C@H]2C=N[C@@H]1N2: activation energy 1.77 eV, ΔE 0.45 eV  ([4+2] cycloaddition)


Start: CO.CS(=O)C1=CC(=O)NC1=O
- COC1C(=O)NC(=O)C1S(C)=O: activation energy 1.64 eV, ΔE -0.73 eV  (addition)
- COC1(S(C)=O)CC(=O)NC1=O: activation energy 1.99 eV, ΔE -0.74 eV  (addition)